Calculated relative energies of isomers, kcal/mol (gas phase, electronic energies; best shapes found; ±0.6 kcal/mol)

CC[Si](C)(C)O < CO[Si](C)(C)C < C[Si](C)(C)CO
0.0, 10.3, 38.6

C/N=C/C(C)=C/C(P)CCl < C/N=C/C(C)=C\C(P)CCl < CC1=CN(C)[C@H]1[C@@H](P)CCl
0.0, 2.0, 19.4